Isomers, calculated energies in kcal/mol (electronic energies, gas phase; best shapes found; from a machine-learned potential)

C=C=C(N)C(C)/C(O)=[NH+]/[S-] < C=CC(=[NH2+])C(C)C(=O)N[S-] < C=C=C(N)/C(C)=C(/O)NS < C=C=C(N)C(C)C(=O)[NH2+][S-] < C=C=C(N)[C@H](C)[C@]1(O)NS1
0.0, 5.1 ± 0.7, 11.7 ± 0.7, 12.6 ± 0.7, 14.7 ± 0.7

O=C1OC=NC1Cl < O=C1C=NC(Cl)O1 < O=C/N=C\C(=O)Cl < O=C/N=C(/Cl)C=O < [O-]c1oc[nH+]c1Cl
0.0, 0.3 ± 0.5, 13.5 ± 0.5, 20.1 ± 0.5, 20.8 ± 0.5

CC(=O)OC(C)C=[N+]=O < C[C@]12O[N+](=O)C[C@@]1(C)O2 < C[C@@]1(O)O[C@]1(C)C=[N+]=O
0.0, 21.0 ± 0.6, 26.1 ± 0.6

CN[C@](C)(N)P1C[C@H](C)C1=O < CNC(C)(N)P1CC(C)=C1O < C=C(C)/C(O)=P/C(C)(N)NC < CNC(C)(N)PCC(C)=C=O
0.0, 10.0 ± 0.8, 11.1 ± 0.8, 15.1 ± 0.8

CCSSC[SiH2]F < C[SiH2]SSCCF < FCCSSC[SiH3]
0.0, 26.4 ± 0.5, 52.6 ± 0.5

C[C@H]1C[C@@H]2C(=N)S[C@@]1(C)C2=O < C[C@H]1CCC(=O)[C@]1(C)SC#N < C=C1C(=O)[C@@H](C(=N)S)C[C@@H]1C
0.0, 3.1 ± 0.8, 11.3 ± 0.8

C1CSSC(C2CC2)C1 < C1CSSCC2(C1)CC2 < C=CCSSCC(=C)C < C=CCSSC/C=C/C < C=CCCSSCC=C < C=CCSSCC1CC1
0.0, 0.9 ± 0.6, 11.6 ± 0.6, 13.5 ± 0.6, 14.7 ± 0.6, 19.9 ± 0.6

C/C=C(\CCC)C(C)C < C/C=C/C(CC)C(C)C < C=C(C)C(CC)C(C)C < C=CCC(CC)C(C)C < CC[C@]1(C(C)C)C[C@@H]1C
0.0, 0.5 ± 0.4, 0.7 ± 0.4, 3.5 ± 0.4, 7.5 ± 0.4

CSSCCc1ccccc1 < C1=C[C@H]2CCSSC[C@@H]2C=C1 < CSSC1CC12C=CCC=C2
0.0, 19.2 ± 0.8, 40.1 ± 0.8

CC#CCSSCC(C)=O < CC#CCSSCCC=O < CC#CCSS/C=C/CO < CC#CCSSCC1CO1 < CC1[C-]2CS[S+]2CC12CO2
0.0, 5.5 ± 0.7, 17.0 ± 0.7, 27.2 ± 0.7, 60.3 ± 0.7